Isomers by computed energy, kcal/mol (electronic energies, gas phase; best shapes found)

CCN1C(=O)CCC1=O < O=C1CCNC(=O)CC1 < CCC(=O)N1CCC1=O < O=C1CCC2(O)CCN12 < C=NC(=O)CCC(=C)O < OC12CCOC(=N1)CC2
0.0, 17.8 ± 0.6, 24.5 ± 0.6, 35.1 ± 0.6, 50.3 ± 0.6, 90.1 ± 0.6

---

CC(=C/O)/C(=N/O)ON < C/C(C=O)=C(/NO)ON < C[C@@H](C=O)[C@]1(ON)NO1 < C/C(=C/O)C1(ON)NO1
0.0, 4.5 ± 0.6, 10.7 ± 0.6, 13.6 ± 0.7

---

NC1=NCC(Br)O1 < N=C1NC(Br)CO1 < N=C1NCC(Br)O1 < N=C(Br)NCC=O < N#CNCC(O)Br
0.0, 1.3 ± 0.5, 3.9 ± 0.5, 11.8 ± 0.5, 14.4 ± 0.5

---

C/C(COCCN)=N/S < CC(C)=[N+]([S-])OCCN < C/C(CCCN)=[N+](/[O-])S < C=C(C)N(S)OCCN
0.0, 28.6 ± 0.6, 28.7 ± 0.6, 37.3 ± 0.6

---

C/C=C\C(=S)C=O < CC1C=C([S-])C=[O+]1 < C[C@@H]1OC=C2S[C@@H]21
0.0, 18.0 ± 2.1, 35.4 ± 0.5

---

C[C@@]12CO[C@@H](C1)PO2 < CC1=CC(PO)OC1 < C=C(C)C(C=O)PO < C/C(=C/C=P\O)CO < C/C(=C/C=P/O)CO < C[C@@H]1CO[C@@H]2[C@H]1P2O
0.0, 1.6 ± 0.6, 2.3 ± 0.6, 3.2 ± 0.6, 4.5 ± 0.6, 4.7 ± 0.6

---

C=C(S)[Si](C)(S)Cl < C[Si](=S)CC(S)Cl < C[Si](=S)C(C)(S)Cl < C[C@@]1(S)[Cl+][Si@]1(C)[S-] < C[Si](S)(Cl)C[C]S < C[Si@@]1(S)C[C@@]1(S)Cl
0.0, 34.3 ± 0.5, 34.8 ± 0.5, 34.9 ± 0.5, 42.2 ± 0.5, 51.8 ± 0.5

---

C=C1SC1=O < C#CC(=O)S < C#CC(O)=S < OC=C=C=S
0.0, 5.0 ± 0.4, 6.1 ± 0.3, 7.5 ± 0.4

---

CC1(C)NCCN=C1F < C=N[C@@]1(C)CCN[C@H]1F < CC(C)=NCC/N=C\F < C=NC(F)C(C)(C)N=C
0.0, 11.5 ± 0.6, 16.0 ± 0.6, 23.5 ± 0.6

---

C=NNC#CN=C=C=O < C/N=N/C#CN=C=C=O < CN1N=C=C1N=C=C=O
0.0, 7.1 ± 0.6, 66.0 ± 0.8